Computed reactions and their energies (gas phase, no zero-point energy; reactants and products apart; closed-shell steps only; ±0.03 eV)

product, reaction energy (eV)

# C=CC(=C=O)C(CC)CCF
CC=C=C(CC)CCF.[C-]#[O+]	0.46
C/C=C1/C(=O)CCC1CCF	-1.03
C/C=C/CCF.C=CC=C=O	0.98
CC[C@@H]1C(=C=O)CC[C@H]1CF	-0.62

# C=C=C/C=C(\C)CC(=N)F
C=C=CCC(=C)C.N#CF	1.77
C=C1C=CC(CC(=N)F)C1	-1.23
C=C/C=C/C(C)=C\C(=N)F	-0.71

# CN1C[C@@H]2C[C@]2(C)C1
C=C1CCCN(C)C1	-0.48
C=C1CN(C)CC1C	-0.35
C[NH+]1C[C-]2CC2(C)C1	3.07

# C#CCOCCl.CNN=C=O
C[NH+]1C=C(COCCl)C([O-])=N1	-1.55
CNN(C=O)C=C=COCCl	-0.93

# C=C/C=C(\N)C(=O)C(=O)N=C
C=C/C=C1\[NH2+]CN=C([O-])C1=O	1.32
C=NC(=O)C(=O)C(=N)/C=C\C	0.32
C=CC1CNC(=O)C(=O)C1=N	-0.77

# CCC(C)(C)SN(C)O
C=NSC(C)(C)CC.O	-1.10
CC=C(C)C.CN(O)S	1.10